Calculated reactions, lowest barriers found (gas phase, no zero-point energy; reactants and products apart; closed-shell steps only)

Reactant: C=COBOC.CCOCSC
Product: CCO[C@@H](SC)[C@@H](C)OBOC
Reaction energy: -28 ± 1 kcal/mol
Barrier: 73 ± 1 kcal/mol


Reactant: C=C1CSNNC1=C=O
Product: O=C1CC2=C1NNSC2
Reaction energy: -11 ± 1 kcal/mol
Barrier: 23 ± 1 kcal/mol

Reactant: C=C1CSNNC1=C=O
Product: C=C(C)C(=C=O)NN=S
Reaction energy: 1 ± 1 kcal/mol
Barrier: 38 ± 1 kcal/mol

Reactant: C=C1CSNNC1=C=O
Product: C=C(C#C[O-])CS[NH+]=N
Reaction energy: 46 ± 2 kcal/mol
Barrier: 54 ± 2 kcal/mol


Reactant: CP1SCCC1O
Product: CPSCCC=O
Reaction energy: 13 ± 1 kcal/mol
Barrier: 50 ± 1 kcal/mol

Reactant: CP1SCCC1O
Product: C=PC(O)CCS
Reaction energy: 38 ± 1 kcal/mol
Barrier: 70 ± 1 kcal/mol

Reactant: CP1SCCC1O
Product: CP1C=CCS1.O
Reaction energy: 10 ± 1 kcal/mol
Barrier: 74 ± 1 kcal/mol

Reactant: CP1SCCC1O
Product: CP1(O)=CCCS1
Reaction energy: 4 ± 1 kcal/mol
Barrier: 74 ± 2 kcal/mol

Reactant: CP1SCCC1O
Product: C=CC(O)P(C)S
Reaction energy: 18 ± 1 kcal/mol
Barrier: 77 ± 1 kcal/mol


Reactant: C=C/C(N)=C1/CCC1N
Product: NC1=C2CCC2NCC1
Reaction energy: -8 ± 1 kcal/mol
Barrier: 59 ± 1 kcal/mol

Reactant: C=C/C(N)=C1/CCC1N
Product: NC/C=C(/N)C1=CCC1
Reaction energy: 6 ± 1 kcal/mol
Barrier: 69 ± 1 kcal/mol

Reactant: C=C/C(N)=C1/CCC1N
Product: C=C/C(N)=C(\C=N)CC
Reaction energy: -13 ± 1 kcal/mol
Barrier: 93 ± 1 kcal/mol